Lowest calculated barriers found (electronic energies, gas phase; products apart)

Start: COC(CC1SN1O)OC

| product | barrier (kJ/mol) | reaction energy (kJ/mol) | kind |
|---|---|---|---|
| COC(CC(S)N=O)OC | 158 ± 9 | -9 ± 3 |  |
| COC(CC(O)N=S)OC | 214 ± 3 | -89 ± 9 |  |
| COC(CN(O)C=S)OC | 223 ± 3 | -78 ± 3 |  |

Start: C=C(CO)OC(C)(O)F

| product | barrier (kJ/mol) | reaction energy (kJ/mol) | kind |
|---|---|---|---|
| CC(=O)CO.CC(=O)F | 120 ± 3 | -39 ± 3 |  |
| C=C(CO)OC(C)=O.F | 158 ± 3 | 6 ± 3 | loss of hydrogen fluoride |
| C=C(O)CO.CC(=O)F | 186 ± 3 | 16 ± 3 |  |
| C=C(O)OC(=C)CO.F | 212 ± 3 | 122 ± 3 | loss of hydrogen fluoride |
| C=C(O)F.CC(=O)CO | 229 ± 3 | 66 ± 3 |  |